Calculated reactions, lowest barriers found (gas phase, electronic energies; closed-shell steps only; ±0.8 kcal/mol)

reaction, barrier, reaction energy (kcal/mol)
C=C1CN=C(CBr)[C@H](C)[C@H]1C -> C=C/C(CBr)=N\C/C(C)=C\C | 59.6 | 21.6
C=C1CN=C(CBr)[C@H](C)[C@H]1C -> C=C1CN/C(=C/Br)[C@H](C)[C@H]1C | 60.2 | 7.2
C=C1CN=C(CBr)[C@H](C)[C@H]1C -> CC1=C(CBr)N2C[C@@]2(C)[C@@H]1C | 72.2 | 11.0